Calculated reactions, lowest barriers found (electronic energies, gas phase; machine-learned potential)

Reactions of C=C[C@@]12C[C@@H]1N=C2CN

| product | barrier (kcal/mol) | reaction energy (kcal/mol) | kind |
|---|---|---|---|
| C=CC1=C(CN)N=CC1 | 20.2 ± 2.2 | -46.7 ± 0.6 | ring opening |
| C/C=C1/CC=N/C1=C\N | 61.1 ± 0.6 | -51.2 ± 0.6 |  |
| C=CC1=CC=NC1CN | 75.0 ± 0.8 | -47.0 ± 0.6 |  |
| C[C@H]1NCC2=N[C@H]3C[C@@]231 | 76.1 ± 0.6 | 7.7 ± 0.6 |  |